N#C/C=C/Br with 7 partners: lowest computed barriers found (gas phase, no zero-point energy; relative to separate molecules; from a machine-learned potential, ±3 kJ/mol)

- formic acid → N=C(/C=C/Br)OC=O (barrier 93 kJ/mol, reaction energy -12 kJ/mol)
- 2-methoxybutadiene → COC1=CC[C@H](C#N)[C@@H](Br)C1 (barrier 83 kJ/mol, reaction energy -200 kJ/mol)
- boron trifluoride → FB(F)/N=C(F)/C=C/Br (barrier 145 kJ/mol, reaction energy +48 kJ/mol)
- nitrone → CN1C[C@H](Br)[C@@H](C#N)O1 (barrier 44 kJ/mol, reaction energy -121 kJ/mol)
- isoprene → CC1=CC[C@H](C#N)[C@@H](Br)C1 (barrier 81 kJ/mol, reaction energy -201 kJ/mol)
- cyclopentadiene → N#C[C@H]1[C@H](Br)[C@H]2C=C[C@@H]1C2 (barrier 60 kJ/mol, reaction energy -135 kJ/mol)
- pyrrole → N#C[C@H]1[C@H](Br)[C@H]2C=C[C@@H]1N2 (barrier 84 kJ/mol, reaction energy -29 kJ/mol)